Isomers, calculated energies in kcal/mol (gas phase, electronic energies; best shapes found; ±0.7 kcal/mol)

isomer,energy
C=C1[C@@H](C#N)[C@H](O)[C@]1(N)F,0
C/C(N=C=CC=O)=C(/N)F,7
C=C1N=C=C[C@H](O)[C@]1(N)F,36

isomer,energy
COP(=O)([O-])OCc1cccs1,0
COP1(=O)OC/C(=C\C=C/[S-])O1,34
COP(=O)(O)OCC#C/C=C\[S-],39
C=C=CC(C=S)OP(=O)([O-])OC,49

isomer,energy
C=C(/C(=C\C)CC)C(C)C,0
CCC1=C(C(C)C)CC1C,2
CC=C=C(CCC)C(C)C,10

isomer,energy
C=C/N=C/OC1C=CCC1,0
C=C=N[C@@H](O)[C@@H]1C=CCC1,7
C=C=NC(O)C1=CCCC1,8
C=C=N[C@H]1O[C@@H]2CCC[C@@H]21,14
C=C=N/C=C/CCCC=O,17

isomer,energy
CCC(OC#CNC)C(=O)O,0
CC[C@H]1O[C@](O)([C]NC)C1=O,9
CC[C@H]1O[C][C@H](NC)OC1=O,10
CCC(O[C]/C=N\C)C(=O)O,19

isomer,energy
COP(=O)([O-])OCC(C)=O,0
COP(=O)([O-])O/C=C(/C)O,5
C=C([O-])COP(=O)(O)OC,26
COP(=O)(O)O/C=C(/C)[O-],26